Easiest reactions found, calculated (gas phase, electronic energies; products apart; ±2 kJ/mol)

# CO/C(C)=C\C=C=N
* COC1(C)C=CC1=N, activation energy 179 kJ/mol, ΔE 4 kJ/mol  (ring closure (ring of 4))
* CO/C(C)=C\C1C=N1, activation energy 261 kJ/mol, ΔE 83 kJ/mol
* CC1(C)C=CC(=N)O1, activation energy 264 kJ/mol, ΔE -181 kJ/mol
* C=C(/C=C\[C]N)OC, activation energy 264 kJ/mol, ΔE 115 kJ/mol  ([1,6] hydrogen shift)
* C=C=CC=C=N.CO, activation energy 336 kJ/mol, ΔE 140 kJ/mol  (loss of methanol)